Lowest calculated barriers found (gas phase, electronic energies; products apart; machine-learned potential)

# C=C1CN1C(=O)CN

| product | barrier (eV) | reaction energy (eV) | kind |
|---|---|---|---|
| C=C1COC(CN)=N1 | 1.71 ± 0.09 | -1.24 ± 0.02 | [3,3] sigmatropic shift |
| CC1=[N+](/C([O-])=C/N)C1 | 2.30 ± 0.03 | 1.65 ± 0.09 | [1,5] hydrogen shift |
| C=C=C/N=C(\O)CN | 2.42 ± 0.03 | -0.03 ± 0.03 |  |
| C=C1CN1.O=C1CN1 | 2.89 ± 0.02 | 2.13 ± 0.02 |  |